Computed reactions and their energies (electronic energies, gas phase; closed-shell steps only; ±0.9 kcal/mol)

product, reaction energy (kcal/mol)

C[Si](C)(C)C(=C=O)Cc1ccco1
C[Si](C)(C)/C(C=O)=C\c1ccco1	2.8